Computed reactions, easiest found (gas phase, no zero-point energy; products apart)

Reactions of CC1=CCC(C)NO1
- C=CC(C)=O.CC=N: barrier 33.9 ± 2.1 kcal/mol, reaction energy -11.1 ± 0.6 kcal/mol  (retro-[4+2] cycloaddition)
- CC(=N)CCC(C)=O: barrier 39.0 ± 2.1 kcal/mol, reaction energy -41.1 ± 0.6 kcal/mol
- CC(=O)[C@H]1C[C@@]1(C)N: barrier 51.7 ± 0.6 kcal/mol, reaction energy -29.1 ± 0.6 kcal/mol
- C=CC(C)O/N=C/C: barrier 73.0 ± 0.6 kcal/mol, reaction energy 12.6 ± 0.6 kcal/mol
- C/C=C/C=C(/C)ON: barrier 76.2 ± 0.6 kcal/mol, reaction energy 16.3 ± 0.6 kcal/mol

Reactions of C=C(C=S)CCNC
- C=C1CC[NH+](C)C1[S-]: barrier 11.5 ± 0.6 kcal/mol, reaction energy 6.4 ± 0.6 kcal/mol  (ring closure (ring of 5))
- CNCCC1=CSC1: barrier 33.7 ± 0.6 kcal/mol, reaction energy 4.2 ± 0.6 kcal/mol  (ring closure (ring of 4))
- C/N=C/C/C(C)=C\S: barrier 48.4 ± 0.6 kcal/mol, reaction energy -7.0 ± 0.6 kcal/mol

Reactions of CCS[C@](O)(OC)[C@@H](C)F
- CCSC(=O)C(C)F.CO: barrier 43.5 ± 0.7 kcal/mol, reaction energy 2.7 ± 0.7 kcal/mol  (loss of methanol)
- CCSC(=O)C(C)OC.F: barrier 61.3 ± 0.7 kcal/mol, reaction energy -1.3 ± 0.7 kcal/mol  (loss of hydrogen fluoride)
- CCS/C(OC)=C(\C)F.O: barrier 68.5 ± 0.7 kcal/mol, reaction energy 19.2 ± 0.7 kcal/mol  (loss of water)
- CC(F)C(O)=S.CCOC: barrier 71.8 ± 0.7 kcal/mol, reaction energy 15.6 ± 0.7 kcal/mol
- CCS[C@@](F)(OC)[C@H](C)O: barrier 72.9 ± 0.7 kcal/mol, reaction energy 0.2 ± 0.7 kcal/mol
- C=C.CO[C@@](O)(S)[C@@H](C)F: barrier 78.0 ± 0.7 kcal/mol, reaction energy 25.2 ± 0.7 kcal/mol  (loss of ethylene)

Reactions of COPCS
- CO[PH2]1CS1: barrier 27.1 ± 0.4 kcal/mol, reaction energy 13.4 ± 0.4 kcal/mol
- C1PS1.CO: barrier 43.4 ± 0.4 kcal/mol, reaction energy 13.8 ± 0.3 kcal/mol  (loss of methanol)
- CO.P=CS: barrier 58.5 ± 0.3 kcal/mol, reaction energy 29.6 ± 0.3 kcal/mol  (loss of methanol)
- COCPS: barrier 60.6 ± 0.4 kcal/mol, reaction energy 5.5 ± 0.4 kcal/mol
- C=POC.S: barrier 63.7 ± 0.4 kcal/mol, reaction energy 15.1 ± 0.3 kcal/mol  (loss of hydrogen sulfide)
- COP(C)S: barrier 66.8 ± 0.4 kcal/mol, reaction energy -23.8 ± 0.3 kcal/mol
- C=P.COS: barrier 77.2 ± 0.3 kcal/mol, reaction energy 52.1 ± 0.3 kcal/mol

Reactions of C=CC1CN=C=C1O
- C=CC1CN=CC1=O: barrier 11.6 ± 2.1 kcal/mol, reaction energy -72.9 ± 2.1 kcal/mol  ([1,3] hydrogen shift)
- C/C=C/CN=C=C=O: barrier 20.6 ± 2.1 kcal/mol, reaction energy -26.5 ± 2.1 kcal/mol
- C=C/C=C(/O)[C]N=C: barrier 21.9 ± 2.1 kcal/mol, reaction energy -22.4 ± 2.1 kcal/mol  (ring opening)

Reactions of C=CCO/C(F)=C(\C)S
- C=CCC(C)(S)C(=O)F: barrier 18.1 ± 0.6 kcal/mol, reaction energy -31.9 ± 0.6 kcal/mol  ([3,3] sigmatropic shift)
- CC(S)(C(=O)F)C1CC1: barrier 52.5 ± 0.7 kcal/mol, reaction energy -25.9 ± 0.6 kcal/mol